Computed reactant, transition state and product (gas phase, no zero-point energy; ±2 kJ/mol)

[N-]=[N+]=CC(=O)CCCl → ClCCc1cnno1 (ring closure (ring of 5))

Start (Å)
C -0.3 -0.9 0.3
C 0.5 0.1 -0.5
O 0.2 0.4 -1.6
C 1.6 0.7 0.2
N 2.2 1.6 -0.5
N 2.8 2.3 -1.2
C -1.8 -0.6 0.3
Cl -2.2 0.9 1.2
H 0.0 -1.0 1.4
H -0.1 -1.9 -0.1
H 1.8 0.6 1.2
H -2.1 -0.5 -0.8
H -2.4 -1.4 0.7

Saddle point (Å), 43 kJ/mol above the start
C -0.3 -0.9 0.3
C 0.6 0.1 -0.3
O 0.5 0.5 -1.5
C 1.6 0.7 0.5
N 2.3 1.6 -0.3
N 2.0 1.8 -1.4
C -1.8 -0.5 0.1
Cl -2.1 0.9 1.1
H -0.1 -1.1 1.3
H -0.1 -1.8 -0.3
H 1.9 0.6 1.5
H -2.0 -0.2 -0.9
H -2.4 -1.3 0.4

Product (Å), 26 kJ/mol from the start
C -0.3 -0.9 0.3
C 0.7 0.1 -0.1
O 0.7 0.6 -1.4
C 1.7 0.7 0.6
N 2.3 1.6 -0.3
N 1.7 1.6 -1.4
C -1.7 -0.5 0.0
Cl -2.1 0.9 1.1
H -0.2 -1.2 1.3
H -0.2 -1.8 -0.4
H 2.0 0.6 1.6
H -1.9 -0.1 -1.0
H -2.4 -1.2 0.3

Changing bonds at start, saddle and product (Å; atoms numbered as listed): O3-N6 3.32, 1.96, 1.44